[R]CC([SiH3])C(=O)O (loss of carbon dioxide): calculated barriers for 7 substituents R (electronic energies, gas phase; products apart; closed-shell steps only; lowest routes found; ±0.03 eV)

R = acetyl: CC(=O)CC([SiH3])C(=O)O → CC(=O)CC[SiH3].O=C=O

| R | barrier relative to R = H (eV) | reaction energy (eV) |
|---|---|---|
| trifluoromethyl | 0.22 | -0.24 |
| H | 0.00 | -0.16 |
| oxiranyl | 0.02 | -0.15 |
| phenoxy | -0.01 | -0.19 |
| carboxymethyl | 0.18 | -0.13 |
| methoxy | -0.03 | -0.18 |
| acetyl | 0.00 | -0.09 |
(R = H: 3.14 eV)